Calculated reactions, lowest barriers found (electronic energies, gas phase; products apart; ±0.8 kcal/mol)

reaction, barrier, reaction energy (kcal/mol)
OC(O)(CC(F)(F)F)C1CCC1>>O.O=C(CC(F)(F)F)C1CCC1,45.2,+9.0
OC(O)(CC(F)(F)F)C1CCC1>>O.O/C(=C\C(F)(F)F)C1CCC1,67.5,+16.8
OC(O)(CC(F)(F)F)C1CCC1>>O.OC(CC(F)(F)F)=C1CCC1,70.4,+18.7
OC(O)(CC(F)(F)F)C1CCC1>>CC(F)(F)F.O=C(O)C1CCC1,73.0,-4.7
OC(O)(CC(F)(F)F)C1CCC1>>F.OC(O)(C=C(F)F)C1CCC1,76.2,+32.5
OC(O)(CC(F)(F)F)C1CCC1>>C1CCC1.O=C(O)CC(F)(F)F,83.4,+3.9